Loss of ammonia: 6 computed examples (gas phase, electronic energies; products apart; closed-shell steps only; ±0.6 kcal/mol)

(reaction energy, barrier; kcal/mol)
- CP(C)[C@@H]1C(=O)OC[C@@H]1N → CP(C)C1C=COC1=O.N: 14.5, 69.7
- C/C=C/NC(C)N → C/C=C/N=C/C.N: 10.5, 54.6
- NC1COC(=O)C1 → N.O=C1C=CCO1: 12.2, 58.4
- C/C=C(/O)CC(N)(N)O → C/C=C(/O)CC(=N)O.N: 10.5, 54.2
- CC[C@@](Br)(N(C)O)[C@@](C)(N)O → CCC(Br)(C(C)=O)N(C)O.N: 12.3, 39.8
- CC1(N)CC=C(N)C1 → C=C1CC=C(N)C1.N: 17.6, 74.1